Lowest calculated barriers found (gas phase, no zero-point energy; reactants and products apart; closed-shell steps only; from a machine-learned potential, ±0.8 kcal/mol)

reaction, reaction energy, barrier (kcal/mol)
N#CCOC=O.NSN1C=CC1 >> N#CCOC(O)NSN1C=CC1  -3.9  37.6
N#CCOC=O.NSN1C=CC1 >> NSN1CC(N=C=COC=O)C1  1.0  42.2
N#CCOC=O.NSN1C=CC1 >> N=C(COC=O)NSN1C=CC1  -17.3  53.0
C[C@@H]1CC(F)(F)[C@@H]1C >> C[C@@H]1C=C(F)[C@@H]1C.F  26.6  68.4